Lowest calculated barriers found (gas phase, electronic energies; reactants and products apart; closed-shell steps only)

# CC[C@]1(C)C[C@H](C)CN1
- C=C(CC)CC(C)CN: activation energy 280 ± 3 kJ/mol   energy change 60 ± 3 kJ/mol
- CC.CC1=NCC(C)C1: activation energy 411 ± 3 kJ/mol   energy change 42 ± 3 kJ/mol
- CC1CNCC(C)(C)C1: activation energy 473 ± 3 kJ/mol   energy change -17 ± 3 kJ/mol

---

# B[Si]1(S)N=C1O.SC1=CNO1
- B[Si]1(S)NC1=O.SC1=CNO1: activation energy 77 ± 3 kJ/mol   energy change -42 ± 3 kJ/mol

---

# C=COC.N#CC1=CCC1
- COCCC1CC=C1C#N: activation energy 130 ± 3 kJ/mol   energy change -92 ± 3 kJ/mol
- CO[C@H](C)[C@@H]1CC=C1C#N: activation energy 155 ± 3 kJ/mol   energy change -101 ± 3 kJ/mol
- C=COCC1CCC1=C=N: activation energy 371 ± 3 kJ/mol   energy change 0 ± 3 kJ/mol

---

# C=P.FC(F)(F)c1ccc(C2=CCC2)cc1
- FC(F)(F)C1=C[C@H]2CP[C@H]3CCC3=C2C=C1: activation energy 42 ± 5 kJ/mol   energy change -84 ± 5 kJ/mol
- FC(F)(F)C1=C[C@H]2CP[C@@H]1C=C2C1=CCC1: activation energy 75 ± 5 kJ/mol   energy change -47 ± 5 kJ/mol
- C=PC1(c2ccc(C(F)(F)F)cc2)CCC1: activation energy 124 ± 5 kJ/mol   energy change -110 ± 5 kJ/mol
- C=PC1CC(C2=CCC2)=CC=C1C(F)(F)F: activation energy 174 ± 5 kJ/mol   energy change 10 ± 5 kJ/mol
- C=PC1(C(F)(F)F)C=CC(C2=CCC2)=CC1: activation energy 187 ± 5 kJ/mol   energy change 22 ± 5 kJ/mol

---

# C[C@H]1[SiH2][C@H](C/N=C/F)C[C@H]1O
- C/C=C/CC(C/N=C/F)[SiH2]O: activation energy 200 ± 3 kJ/mol   energy change -92 ± 3 kJ/mol
- C[C@@H]1C=C[C@@H](C/N=C/F)[SiH2]1.O: activation energy 290 ± 3 kJ/mol   energy change 51 ± 3 kJ/mol
- CC[SiH2]C(CC=O)C/N=C/F: activation energy 359 ± 3 kJ/mol   energy change 26 ± 3 kJ/mol
- C[C@@H](C/N=C/F)[SiH2][C@H](C)C=O: activation energy 362 ± 3 kJ/mol   energy change 18 ± 3 kJ/mol
- C[C@@H]([SiH3])[C@H](O)/C=C/C/N=C/F: activation energy 371 ± 9 kJ/mol   energy change 97 ± 3 kJ/mol

---

# CCC1=CCCC=C1
- CCC1=CC=CCC1: activation energy 190 ± 1 kJ/mol   energy change -3 ± 1 kJ/mol
- C=C/C=C(\C=C)CC: activation energy 206 ± 2 kJ/mol   energy change 75 ± 1 kJ/mol
- CCC1=CC[C@H]2C[C@@H]12: activation energy 280 ± 2 kJ/mol   energy change 46 ± 1 kJ/mol
- CCC1=C[C@H]2C[C@H]2C1: activation energy 285 ± 1 kJ/mol   energy change 47 ± 1 kJ/mol
- C1=CC2(CCC1)CC2: activation energy 325 ± 9 kJ/mol   energy change 34 ± 1 kJ/mol
- CC[C@]12C=CC[C@H]1C2: activation energy 326 ± 2 kJ/mol   energy change 49 ± 1 kJ/mol
- CC[C@H]1[C@@H]2C=CC[C@@H]21: activation energy 326 ± 2 kJ/mol   energy change 52 ± 1 kJ/mol